Calculated reaction energies (electronic energies, gas phase; products apart; closed-shell steps only)

# CSC#CN1CSC1

| product | reaction energy (kcal/mol) |
|---|---|
| C=[N+](C#CSC)C[S-] | 24.8 ± 0.6 |
| CSC1=C=NCSC1 | -13.2 ± 0.6 |
| CC(=C=S)N1CSC1 | -13.8 ± 0.6 |


# C=C1CC=C(CC)C(=C)C1

| product | reaction energy (kcal/mol) |
|---|---|
| C=C1C[C@H]2C[C@H]2C=C1CC | 6.3 ± 0.4 |


# CC#CC/C=N/O

| product | reaction energy (kcal/mol) |
|---|---|
| CC#CCC#N.O | -29.7 ± 0.5 |
| C/C=C1\CC1N=O | 19.3 ± 0.5 |
| CC#C/C=C/NO | 8.8 ± 0.5 |
| C=C=C1CC1NO | 32.5 ± 0.5 |
| CC#CCCN=O | 15.3 ± 0.5 |


# CCC/C(CC)=N\O

| product | reaction energy (kcal/mol) |
|---|---|
| CCC/C(CC)=[NH+]\[O-] | 10.3 ± 0.6 |
| C/C=C(\CCC)NO | 14.8 ± 0.6 |
| CCC.CCC#[N+][O-] | 32.5 ± 0.6 |
| C=C(CC)N=O.CC | 37.1 ± 2.1 |


# CC(ON)OCO

| product | reaction energy (kcal/mol) |
|---|---|
| C=O.CC(O)ON | 15.9 ± 0.5 |
| C=CON.OCO | 24.2 ± 0.5 |


# NCNC(S)CF

| product | reaction energy (kcal/mol) |
|---|---|
| NC[NH2+]C([S-])CF | 13.0 ± 0.5 |
| C=NC(S)CF.N | 13.3 ± 0.5 |
| C=C(S)NCN.F | 6.9 ± 0.5 |